Loss of water: 15 computed examples (electronic energies, gas phase; closed-shell steps only; machine-learned potential)

(barrier; kcal/mol)
O=COCCCC(=O)O → O.O=C=CCCOC=O: 84.4 ± 0.4
CC(=O)OC(CCl)CCCO → C=CCC(CCl)OC(C)=O.O: 71.7 ± 0.8
CC(=O)OC(C)CCO → C=CC(C)OC(C)=O.O: 70.7 ± 0.4
OC1=C2CCC=C(CC1)O2 → C1=CCC2=CCCC=1O2.O: 84.8 ± 0.4
C[C@H](CN)[C@](C)(O)C(C)(O)O → CC(=O)[C@@](C)(O)[C@H](C)CN.O: 42.9 ± 0.8
COB1C[C@H](N)[C@@]1(O)CF → COB1CC(N)/C1=C\F.O: 74.9 ± 0.7
OC[C@H]1OCC[C@H]1[SiH3] → C=C1OCCC1[SiH3].O: 77.5 ± 0.6
C[C@H](CN)[C@](C)(O)C(C)(O)O → C/C(CN)=C(\C)C(C)(O)O.O: 74.6 ± 0.8
C/C(=C\[SiH](C)N)C1(O)CC1 → C/C(=C\[SiH](C)N)C1=CC1.O: 80.9 ± 0.7
C[C@H](Cl)[C@@H](O)OCN → C/C(Cl)=C\OCN.O: 74.1 ± 0.6
CC[C@](C)(O)[C@H](C)C#N → C=C(CC)C(C)C#N.O: 71.1 ± 0.6
CC(=O)OC(C)CC(=O)O → CC(=O)OC(C)C=C=O.O: 78.3 ± 0.4
BCC(O)C(=O)CC → B/C=C/C(=O)CC.O: 53.9 ± 0.6
O=[N+]([O-])CC(=[OH+])CCO → C=CC(=O)C[N+](=O)O.O: 39.0 ± 0.6
CC(=[OH+])CCO → CC1=[O+]CC1.O: 48.2 ± 0.2